Ring closure (ring of 6), calculated (electronic energies, gas phase)

(reaction energy, barrier; kcal/mol)
C=CN(C)C(Cl)=C=C=O | C[N+]1=CCC([O-])=C=C1Cl | +28 ± 1 | 35 ± 1
CC(C)(N)/C=N\C#CO | CC1(C)C=N[C-]=C(O)[NH2+]1 | +25 ± 1 | 31 ± 1
CP(C)C(=O)C(Cl)=C=C=S | CP1(C)=C([O-])C(Cl)=C=C=[S+]1 | +21 ± 1 | 35 ± 2
COC#C/C(N)=N\C#N | COC1=C=C(N)N=C=N1 | +23 ± 1 | 29 ± 1